Calculated reactions (gas phase, electronic energies; closed-shell steps only)

C#C/C(C)=[C:2]1\[C:1](=O)[O:4][CH2:3]1 → C#CC(C)=[C:2]=[CH2:3].O=[C:1]=[O:4] (retro-[2+2] cycloaddition): broken C1–C2, C3–O4; activation energy 2.10 ± 0.09 eV

C#C/C(C)=[C:2]1\[C:1](=O)[O:4][CH2:3]1 → C#CC(C)=[C:2]=[C:1]=O.[CH2:3]=[O:4] (retro-[2+2] cycloaddition): broken C1–O4, C2–C3; activation energy 2.59 ± 0.02 eV

C#C/[C:2]([CH3:1])=[C:4]1\[C:3](=O)[O:6][CH2:5]1 → C#C[C:2]#[C:4][CH2:5][CH3:1].O=[C:3]=[O:6] (loss of carbon dioxide): broken C1–C2, C3–C4, C5–O6; formed C1–C5; activation energy 4.78 ± 0.02 eV

* * *

CCCC(=[S:1])[O:2][CH:3]=C=O → CCCC([S:1][CH:3]=C=O)=[O:2] ([1,3] shift of a group): broken O2–C3; formed S1–C3; activation energy 2.03 ± 0.03 eV

O=C=COC([CH2:3][CH2:2][CH3:1])=[S:4] → O=C=COC(=[CH2:3])[SH:4].[CH2:1]=[CH2:2] (loss of ethylene): broken C1–H5, C2–C3; formed S4–H5; activation energy 2.66 ± 0.03 eV

CC[CH2:1][C:2](=S)[O:3]C=[C:4]=O → CC[CH:1]=[C:2]=S.O=[CH:4]C=[O:3] (fragmentation): broken C1–H5, C2–O3; formed C4–H5; activation energy 2.80 ± 0.03 eV

C[CH2:1]CC(=S)O[CH:2]=[C:3]=O → C[C@H:1]1CC(=S)O[C@@H:2]1[CH:3]=O (rearrangement): broken C1–H4; formed C1–C2, C3–H4; activation energy 2.83 ± 0.03 eV

* * *

CC(=NC(CON)[NH2:2])[CH3:1] → CC([N-]C(CON)[NH3+:2])=[CH2:1] ([1,5] hydrogen shift): broken C1–H3; formed N2–H3; activation energy 1.78 ± 0.03 eV